Calculated relative energies of isomers, eV (gas phase, electronic energies; best shapes found; from a machine-learned potential)

N/C(=[NH+]\[S-])C(N)Cl  0.00
N/C(=N/S)C(N)Cl  0.16 ± 0.09
N[C@@H](Cl)[C@H](N)N=S  1.26 ± 0.09

CC1(C)CCC(=O)C1Cl  0.00
CC1(C)CCC(O)=C1Cl  0.27 ± 0.03
CCC(C)(C)C(Cl)=C=O  1.17 ± 0.03
CC1(C)CC=C([OH2+])[C-]1Cl  4.41 ± 0.03

C#CC(C)CC(=S)Br  0.00
CC(=C=CBr)CC=S  0.13 ± 0.02
CC1=C=CSC(Br)C1  0.22 ± 0.02
CC1=C=CC(SBr)C1  1.31 ± 0.09

CC1=CC=CC(CC=O)O1  0.00
CC(=O)C/C=C\C=C\C=O  0.00
CC(=O)/C=C\C=C/CC=O  0.17 ± 0.02
C=C/C=C/C(C=O)C(C)=O  0.23 ± 0.02
CC(=O)/C=C\[C@H]1C[C@@H]1C=O  0.35 ± 0.02
C[C@]12C[C@H](C=C[C@@H]1C=O)O2  0.54 ± 0.02
C[C@H]1C[C@H](C=C=CC=O)O1  1.60 ± 0.02

[S-]c1n[s+]nnc1Br  0.00
S=C1C(Br)=NN=[N+]1[S-]  0.54 ± 0.09
S=C1C(Br)=NN2SN12  1.10 ± 0.02

CCCC1(O)CSNC1(C)C  0.00
C=C(C)C(O)(CCC)CSN  0.68 ± 0.03
CCCC1(CSN)OC1(C)C  0.92 ± 0.03